Computed activation energies (electronic energies, gas phase; relative to separate molecules; closed-shell steps only; machine-learned potential, ±3 kJ/mol)

reaction, barrier (kJ/mol)
Cl.FC(F)(F)OCCBr >> F.FC(F)(Cl)OCCBr  210
C#N.CC(Br)CF >> CC(CF)/N=C\Br  262
C#N.CC(Br)CF >> CC(Br)C/N=C\F  305
C#N.OCCCCBr >> N=COCCCCBr  223
C#N.OCCCCBr >> N#CCCCCBr.O  318
C#N.OCCCCBr >> C=NOCCCCBr  353
C#N.OCCCCBr >> N=CC(CBr)CCO  387
C#N.OCCCCBr >> N=CC(O)CCCBr  391
C#N.OCCCCBr >> N=CC(CO)CCBr  396
C#N.CC(Br)c1ccc(N)cc1 >> C[C@@H](Br)C1=C[C@H](C=N)C(=N)C=C1  164
C#N.CC(Br)c1ccc(N)cc1 >> C[C@@H](Br)[C@]12C=C[C@](N)(C=C1)C=N2  189
C#N.CC(Br)c1ccc(N)cc1 >> C[C@@H](Br)C1=C[C@@H]2C=N[C@H]1C=C2N  190
C#N.CC(Br)c1ccc(N)cc1 >> C/C(Br)=C1\C=CC(N)=CC1C=N  209
C#N.CC(Br)c1ccc(N)cc1 >> C[C@@H](Br)C1=CCC(N)=C[C@H]1C#N  228
C#N.CC(Br)c1ccc(N)cc1 >> C[C@@H](Br)C1=C[C@@H](C#N)C(N)=CC1  230
C#N.CC(Br)c1ccc(N)cc1 >> C=NC1C=C(N)C=C/C1=C(/C)Br  232
C#N.CC(Br)c1ccc(N)cc1 >> C=NC1C=C(N)C=C/C1=C(\C)Br  234
C#N.CC(Br)CCO >> CC(Br)CCOC=N  231
C#N.CC(Br)CCO >> CC(Br)CC/N=C\O  335
C#N.CC(Br)CCO >> C[C@@H](Br)[C@@H](C=N)CO  404
C#N.CC(Br)c1ccco1 >> C[C@@H](Br)[C@]12C=C[C@H](C=N1)O2  128
C#N.CC(Br)c1ccco1 >> C[C@@H](Br)[C@]12C=C[C@H](N=C1)O2  139
C#N.CC(Br)c1ccco1 >> C[C@@H](Br)[C@@]1(C#N)C=CCO1  178
C#N.CC(Br)c1ccco1 >> C/C(Br)=C1\OC=CC1C=N  180
C#N.CC(Br)c1ccco1 >> C[C@@H](Br)[C@H]1C=C[C@H](C#N)O1  184